[1,5] shift of a group, calculated reaction energy and barrier (electronic energies, gas phase; closed-shell steps only; machine-learned potential)

(reaction energy, barrier; kJ/mol)
S=NC1=C2[C@@H]1[C@H]2S>>SS/N=C1/C2=CC21  -90 ± 9  122 ± 9
C=C=C/C(C)=C(/C)N(C)C#N>>C=C(C#N)/C=C(C)\C(C)=N\C  -101 ± 3  129 ± 3
CC1=CC(=S)CO1>>CC(=O)/C=C1\CS1  71 ± 2  134 ± 2
FC(=S)C#CC1CCC1=S>>FC1=C=C=CCCC(=S)S1  13 ± 3  190 ± 3
C#C/C(=N\C(P)[SiH2]C)N(C)O>>C[SiH2]/C=N/C(=C=CP)N(C)O  32 ± 3  196 ± 3
CC(Cl)c1ncco1>>C/C=C1/N=CC(Cl)O1  63 ± 2  235 ± 2
C=C1CNC(SCO)=C1C>>CC(C(=N)SCO)=C1CC1  98 ± 3  276 ± 3
CC1OC(F)=CC=C1N>>CC1(F)C=CC(N)=CO1  -17 ± 3  283 ± 3
CC=C=N/C(C)=N/C>>C#C/N=C(/C)N(C)C  58 ± 2  358 ± 2
O=NC#CC1CO1>>C1=C=NOCOC=1  -18 ± 2  360 ± 9